Loss of acetaldehyde, calculated barrier and reaction energy (gas phase, electronic energies; products apart; closed-shell steps only; machine-learned potential, ±0.7 kcal/mol)

(barrier, reaction energy; kcal/mol)
C=NC(OCC)C(=C)C=S>>C=N/C=C(\C)C=S.CC=O  44.8  -2.1
C=C=CC(C)(CC)OCC>>C=C/C=C(/C)CC.CC=O  42.3  -8.8
C[C@H](O)[C@H]1CCO[C@@]1(C)N>>CC1(N)CCCO1.CC=O  84.9  +17.2
C=NC(OCC)C(=C)C=S>>C=C(C=S)/C=N/C.CC=O  40.0  +1.4
C=CC(OCC)C(=C)N>>C=C/C=C(/C)N.CC=O  49.9  -0.4
C=C=CC(C)(CC)OCC>>C=C/C=C(\C)CC.CC=O  43.5  -8.8